Computed reactions, easiest found (gas phase, electronic energies; reactants and products apart; closed-shell steps only; machine-learned potential)

**CCO[C@@]1(C)CO[C@H]1C**

| product | barrier (kcal/mol) | reaction energy (kcal/mol) |
|---|---|---|
| C=CC(C)(CO)OCC | 64.1 ± 0.4 | -5.3 ± 0.4 |
| C/C=C(/C)OCC.C=O | 67.2 ± 2.0 | 11.6 ± 0.4 |
| C=C(C)OCC.CC=O | 67.9 ± 0.4 | 0.3 ± 0.4 |
| C=C.C[C@@H]1OC[C@]1(C)O | 71.3 ± 0.4 | 17.6 ± 0.4 |

---

**CC1=CC(C)(C)CN=C1C**

| product | barrier (kcal/mol) | reaction energy (kcal/mol) |
|---|---|---|
| CC1=C(C)N=CC(C)(C)C1 | 44.8 ± 0.7 | 1.8 ± 0.7 |
| CC1=CC(C)(C)C=[NH+][C-]1C | 65.9 ± 0.7 | 25.4 ± 0.7 |
| CC1=CC(C)=C(C)N(C)C1 | 67.9 ± 0.7 | 11.6 ± 0.7 |
| C[C@@H]1[C@H]2C(C)(C)C=N[C@@]12C | 69.8 ± 0.7 | 12.2 ± 0.7 |

---

**C#CNC(=O)N(C)S**

| product | barrier (kcal/mol) | reaction energy (kcal/mol) |
|---|---|---|
| C=C1NC(=O)N(C)S1 | 31.9 ± 0.6 | -38.7 ± 0.6 |
| CN1SC[C]NC1=O | 32.0 ± 0.6 | -0.3 ± 0.6 |
| C#C/N=C(/O)N(C)S | 44.9 ± 0.6 | 14.4 ± 0.6 |
| O=C1N[C]CCN1S | 68.8 ± 0.6 | -1.2 ± 0.6 |
| C=C=NC(=O)N(C)S | 76.9 ± 0.6 | -8.1 ± 0.6 |

---

**CC1(Br)C=CO1.O/C=N/CPS**

| product | barrier (kcal/mol) | reaction energy (kcal/mol) |
|---|---|---|
| C[C@@]1(Br)OC[C@H]1[C@H](O)/N=C/PS | 34.8 ± 0.8 | -21.5 ± 0.8 |

---

**C[C@@H](O)C[C@H]1S[C@H]1F**

| product | barrier (kcal/mol) | reaction energy (kcal/mol) |
|---|---|---|
| CC(O)C/C=C(\F)S | 57.3 ± 2.1 | 1.8 ± 0.6 |
| CC=O.C[C@H]1S[C@H]1F | 91.5 ± 0.6 | 13.7 ± 0.6 |

---

**NCC1CON=C1F**

| product | barrier (kcal/mol) | reaction energy (kcal/mol) |
|---|---|---|
| C=N.FC1=CCON1 | 54.7 ± 0.6 | 40.2 ± 0.6 |
| C=C1CON=C1F.N | 60.9 ± 0.6 | 12.8 ± 0.6 |
| NCC1=C(F)[N-][OH+]C1 | 73.1 ± 0.6 | 58.0 ± 0.6 |
| C/C(CN)=C(/F)N=O | 79.0 ± 0.6 | 20.0 ± 0.6 |
| C=C(CN)C(F)N=O | 87.4 ± 0.6 | 25.0 ± 0.6 |
| N=C(F)C(C=O)CN | 98.4 ± 0.7 | -36.2 ± 0.6 |

---

**F[C@@]1(Cl)C[C@H]1S.NSC=O**

| product | barrier (kcal/mol) | reaction energy (kcal/mol) |
|---|---|---|
| NS[C@@H](O)S[C@@H]1C[C@@]1(F)Cl | 38.4 ± 0.7 | -8.8 ± 0.7 |
| NS.O=CS[C@@H]1C[C@@]1(F)Cl | 39.5 ± 0.7 | 3.4 ± 0.7 |
| NS[C@H](O)[C@@H]1[C@@H](S)[C@]1(F)Cl | 76.1 ± 0.7 | -8.2 ± 0.7 |

---

**CCC1SN1CC**

| product | barrier (kcal/mol) | reaction energy (kcal/mol) |
|---|---|---|
| CC/N=C(\S)CC | 45.6 ± 2.1 | -18.9 ± 0.5 |
| C/C=N/C(S)CC | 54.0 ± 2.1 | -14.1 ± 0.5 |
| CCN(C=S)CC | 61.4 ± 0.5 | -22.2 ± 0.5 |

---

**CC1=NN(C)C1OC=O**

| product | barrier (kcal/mol) | reaction energy (kcal/mol) |
|---|---|---|
| C/N=N/C(C)=C/OC=O | 27.5 ± 0.6 | -6.3 ± 0.6 |
| C/N=C/OC=O.CC#N | 40.5 ± 2.1 | -23.2 ± 0.6 |
| C/N=C\OC=O.CC#N | 40.6 ± 2.1 | -23.0 ± 0.6 |
| C/N=N/C(C)=C\OC=O | 40.9 ± 0.7 | -3.8 ± 0.6 |
| C=C1[C@@H]2O[C@H](O)N1N2C | 67.1 ± 0.6 | 34.9 ± 0.7 |
| CC1=CN(C)N1OC=O | 75.2 ± 0.7 | 41.6 ± 0.6 |
| C=C1NN(C)C1OC=O | 79.7 ± 0.7 | 10.5 ± 0.6 |

---

**C=C(CC)N(C)CN**

| product | barrier (kcal/mol) | reaction energy (kcal/mol) |
|---|---|---|
| C=N.CC/C(C)=N\C | 50.0 ± 0.6 | 16.3 ± 0.6 |
| C=C(CC)NC.C=N | 60.0 ± 0.6 | 18.7 ± 0.6 |

---

**CC1=C2[C@@H](O)C[C@H]2OC1**

| product | barrier (kcal/mol) | reaction energy (kcal/mol) |
|---|---|---|
| C=C(C)[C@]1(C=O)C[C@@H]1O | 59.1 ± 2.0 | -9.8 ± 0.4 |
| C[C@H]1CO[C@@H]2C[C@]12C=O | 63.0 ± 0.4 | -16.5 ± 0.4 |
| C=CO.CC1=C=COC1 | 64.5 ± 0.4 | 54.7 ± 0.4 |
| C=C1COC2CC=C12.O | 65.7 ± 0.4 | 21.4 ± 0.4 |
| CC1=C(C=O)C(C)OC1 | 75.0 ± 0.4 | -30.4 ± 0.4 |
| CC1=C2C=CC2OC1.O | 77.9 ± 0.4 | 24.4 ± 0.4 |

---

**CB(S)CCC#CON**

| product | barrier (kcal/mol) | reaction energy (kcal/mol) |
|---|---|---|
| CB(S)C(ON)=C1CC1 | 27.2 ± 0.6 | -10.7 ± 0.6 |